Easiest reactions found, calculated (gas phase, electronic energies; reactants and products apart; closed-shell steps only; from a machine-learned potential, ±2 kJ/mol)

# C=CC1(C)CN1.SC1=CNO1
- C[C@H](N1C=C(S)O1)[C@@]1(C)CN1: barrier 217 kJ/mol; ΔE = -114 kJ/mol
# CC=C1CNC1.COC1(P)CC1
- CO[C@]1(P)C[C@@H]1[C@H](C)C1CNC1: barrier 384 kJ/mol; ΔE = -106 kJ/mol
# CCC(=O)NCOC#N
- C=NC(=O)CC.N=C=O: barrier 80 kJ/mol; ΔE = 14 kJ/mol
- C=N.CCC(=O)N=C=O: barrier 105 kJ/mol; ΔE = 21 kJ/mol
- CC=C=O.N#COCN: barrier 340 kJ/mol; ΔE = 161 kJ/mol
# C/C(O)=C(/N)PS
- CC(O)C(N)=[PH]=S: barrier 153 kJ/mol; ΔE = 34 kJ/mol
- C/C(O)=C(/[NH3+])[P-]S: barrier 219 kJ/mol; ΔE = 151 kJ/mol
- CC(=O)C(N)=P.S: barrier 224 kJ/mol; ΔE = 85 kJ/mol
- CC(O)(S)C(N)=P: barrier 233 kJ/mol; ΔE = 67 kJ/mol
- C=C(O)C(N)=P.S: barrier 256 kJ/mol; ΔE = 146 kJ/mol